Calculated reactions (gas phase, no zero-point energy; closed-shell steps only; machine-learned potential)

reaction, barrier (kcal/mol)
C=C=C(C#CCO)CC>>C=CC(=C=C=CO)CC,63 ± 1
C=C=C(C#CCO)CC>>C=C.C=C=C=C=CCO,63 ± 1
C=C=C(C#CCO)CC>>C=CC(=C=C1CO1)CC,65 ± 1
C=C=C(C#CCO)CC>>C=C=C(/C=C1\CO1)CC,80 ± 1
C/C=C/SN(C)CC>>C/C=N/C.CCC=S,38 ± 1
C/C=C/SN(C)CC>>C=NCC.CCC=S,41 ± 1
C/C=C/SN(C)CC>>C/C=N\C.CCC=S,41 ± 1
C/C=C/SN(C)CC>>C=CC=S.CCNC,60 ± 1
S=CC(=S)C1(CS)CNC1>>S=C1C(S)SCC12CNC2,21 ± 1
S=CC(=S)C1(CS)CNC1>>SC1=CSSCC12CNC2,30 ± 1
S=CC(=S)C1(CS)CNC1>>S=C1CSSCC12CNC2,35 ± 1
S=CC(=S)C1(CS)CNC1>>C=S.S=CC(S)=C1CNC1,35 ± 1
S=CC(=S)C1(CS)CNC1>>S=C=C(S)C1(CS)CNC1,53 ± 2
C=C(N)N(C)/C(CC)=N/C>>C=C=N.CC/C(=N\C)NC,40 ± 1